Calculated barriers for different R in [R]CC(=O)F with hydrogen chloride (gas phase, no zero-point energy; reactants and products apart; lowest routes found)

R = aminomethyl: Cl.NCCC(=O)F → F.NCCC(=O)Cl

R,barrier / kcal/mol,reaction energy / kcal/mol
dihydroxyboryl,24.9 ± 0.6,0.6 ± 0.6
tert-butyl,26.0 ± 0.6,3.2 ± 0.6
cyclobutyl,26.2 ± 0.6,3.0 ± 0.6
2-hydroxyethyl,26.2 ± 0.6,3.6 ± 0.6
benzyl,26.3 ± 0.8,3.0 ± 0.8
cyclopropyl,26.3 ± 0.6,3.0 ± 0.6
vinyl,27.5 ± 0.5,3.1 ± 0.5
aminomethyl,27.8 ± 0.5,3.3 ± 0.5
methoxymethyl,28.2 ± 0.6,3.3 ± 0.6
ethyl,28.4 ± 0.5,3.1 ± 0.5
amino,28.5 ± 0.4,2.5 ± 0.4
propargyl,28.6 ± 0.6,3.2 ± 0.6
H,28.6 ± 0.3,3.4 ± 0.3
4-pyridyl,28.8 ± 0.8,2.8 ± 0.8
methylsulfinyl,30.6 ± 0.6,3.0 ± 0.6
carbamoyl,32.8 ± 0.6,5.5 ± 0.6
propynyl,33.1 ± 0.6,2.9 ± 0.6
ethynyl,34.0 ± 0.5,3.0 ± 0.5